Easiest computed reactions found for CC#CCO, by partner (gas phase, electronic energies; relative to separate molecules; closed-shell steps only; machine-learned potential)

| partner | products | barrier (kJ/mol) | reaction energy (kJ/mol) |
|---|---|---|---|
| cyclopentadiene | CC1=C(CO)[C@H]2C=C[C@@H]1C2 | 92 ± 2 | -140 ± 2 |
| acetic acid | C/C=C(\CO)OC(C)=O | 141 ± 2 | -114 ± 2 |
| 1,3-butadiene | CC1=C(CO)CC=CC1 | 103 ± 2 | -239 ± 2 |
| dimethylamine | CNC/C(C)=C/CO | 253 ± 2 | -146 ± 2 |
| nitrone | CC1=C(CO)CN(C)O1 | 57 ± 3 | -203 ± 3 |
| formic acid | C/C=C(\CO)OC=O | 131 ± 1 | -113 ± 1 |